Substituent effects on [R]C#C with ethanol (addition), calculated (electronic energies, gas phase; relative to separate molecules; lowest routes found; ±0.5 kcal/mol)

R = oxiranyl: C#CC1CO1.CCO → CCO/C=C/C1CO1

barrier, reaction energy (kcal/mol)
- oxiranyl  45  -34
- 2-hydroxyethyl  49  -30
- hydroxy  46  -37
- formyl  40  -43
- isopropenyl  48  -34